Easiest reactions found, calculated (electronic energies, gas phase; products in contact; ±0.6 kcal/mol)

CS(=O)(=O)CC(=O)[O-]
1. C=S(C)(=O)[O-].O=C=O; barrier 25.3 kcal/mol   ΔE = 24.0 kcal/mol
2. CS(=O)([O-])=CC(=O)O; barrier 42.0 kcal/mol   ΔE = 6.7 kcal/mol
3. C=S(=O)(O)CC(=O)[O-]; barrier 67.0 kcal/mol   ΔE = 54.5 kcal/mol
4. COC(=O)CS(=O)[O-]; barrier 69.8 kcal/mol   ΔE = 12.2 kcal/mol